Calculated relative energies of isomers, kcal/mol (gas phase, no zero-point energy; best shapes found; ±0.4 kcal/mol)

| isomer | energy |
|---|---|
| C1=C[SiH2]OCC1 | 0.0 |
| C=C1CCO[SiH2]1 | 6.4 |
| [SiH3]C1=COCC1 | 34.3 |
| C#CCCO[SiH3] | 40.1 |
| C=C=CCO[SiH3] | 40.2 |

---

| isomer | energy |
|---|---|
| CCO/C(Cl)=C1/C=C(C)S1 | 0.0 |
| C=C1C=C(C(Cl)OCC)S1 | 2.8 |
| C=C=CC(=S)C(Cl)OCC | 14.5 |